Computed reactions, easiest found (gas phase, electronic energies; products apart; closed-shell steps only; ±0.8 kcal/mol)

CC(=O)OCC(=O)/N=C\[N+](=O)[O-]
1. C#N.CC(=O)OCC(=O)ON=O; activation energy 39.1 kcal/mol, ΔE = -3.7 kcal/mol  (loss of hydrogen cyanide)
2. CC1(ON=O)OC=NC(=O)CO1; activation energy 40.3 kcal/mol, ΔE = 1.0 kcal/mol
3. CC(=O)OCC(=O)/N=C\ON=O; activation energy 43.5 kcal/mol, ΔE = -8.1 kcal/mol  ([1,2] shift of a group)


CS(=O)CC(=O)/N=C/[N+](=O)[O-]
1. CS(=O)CC(=O)/N=C/ON=O; activation energy 45.2 kcal/mol, ΔE = -10.8 kcal/mol  ([1,2] shift of a group)
2. CS(=O)C1C(=O)N1/C=[N+](/[O-])O; activation energy 81.7 kcal/mol, ΔE = 40.4 kcal/mol


C=NC(=O)CC(C)C
1. C/N=C1/OC1C(C)C; activation energy 67.9 kcal/mol, ΔE = 29.8 kcal/mol
2. C=N/C(O)=C/C(C)C; activation energy 73.8 kcal/mol, ΔE = 14.2 kcal/mol  ([1,3] hydrogen shift)
3. CC1CCN=C(O)C1; activation energy 79.9 kcal/mol, ΔE = -17.8 kcal/mol


C#CCC(=O)/N=C\C1CCC1
1. C=C=CC(N=C=O)C1CCC1; activation energy 27.9 kcal/mol, ΔE = -13.7 kcal/mol  ([3,3] sigmatropic shift)
2. C#CC/C1=N/C=C/CCCO1; activation energy 61.8 kcal/mol, ΔE = 21.2 kcal/mol  ([1,5] shift of a group)
3. C#C/C=C([O-])\[NH+]=C/C1CCC1; activation energy 63.9 kcal/mol, ΔE = 25.4 kcal/mol  ([1,3] hydrogen shift)
4. C(=N/c1ccco1)/C1CCC1; activation energy 67.3 kcal/mol, ΔE = -23.0 kcal/mol
5. C#CC1O/C1=N/CC1CCC1; activation energy 72.0 kcal/mol, ΔE = 37.4 kcal/mol
6. C1=COC(/N=C\C2CCC2)C=1; activation energy 76.2 kcal/mol, ΔE = 54.2 kcal/mol


CC(=O)OCC(=O)/N=C/c1ccccc1
1. CC(=O)OC1O/C1=N/Cc1ccccc1; activation energy 69.5 kcal/mol, ΔE = 37.8 kcal/mol
2. C=C=O.O=C(CO)/N=C/c1ccccc1; activation energy 75.2 kcal/mol, ΔE = 38.2 kcal/mol  (loss of ketene)


O=C(Cc1ccco1)/N=C/CO
1. OC/C=N/C(O)=C\c1ccco1; activation energy 65.1 kcal/mol, ΔE = 10.0 kcal/mol  ([1,3] hydrogen shift)
2. C=NC(=O)Cc1ccco1.C=O; activation energy 106.0 kcal/mol, ΔE = 23.5 kcal/mol  (loss of formaldehyde)


O=C(Cc1cccs1)/N=C/S
1. [O-]C(=C/c1cccs1)/[NH+]=C/S; activation energy 60.9 kcal/mol, ΔE = 26.1 kcal/mol  ([1,3] hydrogen shift)
2. O=C(/C=C\C=C/C=S)/N=C/S; activation energy 66.8 kcal/mol, ΔE = 32.9 kcal/mol
3. OC1=NC(S)c2ccsc2C1; activation energy 86.3 kcal/mol, ΔE = -13.5 kcal/mol


CC(=O)C/C=N/C(=O)Cc1ccccc1
1. C=C1C=CC=C[C@@H]1[C@@H](CC(C)=O)N=C=O; activation energy 38.6 kcal/mol, ΔE = 16.7 kcal/mol  ([3,3] sigmatropic shift)


Cc1ccc(/C=N\C(=O)CCCO)cc1
1. C=O.CCC(=O)/N=C\c1ccc(C)cc1; activation energy 97.2 kcal/mol, ΔE = 21.4 kcal/mol  (loss of formaldehyde)


C#C/C=N/C(=O)Cc1cccs1
1. C#C/C=N/[C@@H]1C=C2SC=C[C@@H]2O1; activation energy 71.3 kcal/mol, ΔE = 32.1 kcal/mol
2. O=C1CC2(C=C=C=N1)CC=CS2; activation energy 94.1 kcal/mol, ΔE = 30.3 kcal/mol


COCCC(=O)/N=C/C(N)=O
1. COCCC(=O)/N=C/C(=N)O; activation energy 49.6 kcal/mol, ΔE = 13.0 kcal/mol  ([1,3] hydrogen shift)
2. COCC1O/C1=N/CC(N)=O; activation energy 70.1 kcal/mol, ΔE = 33.4 kcal/mol
3. COC/C=C(O)/N=C/C(N)=O; activation energy 71.6 kcal/mol, ΔE = 8.5 kcal/mol  ([1,3] hydrogen shift)


C=NC(=O)CB(O)O
1. C=[N+]=C(O)CB([O-])O; activation energy 45.1 kcal/mol, ΔE = 44.4 kcal/mol  ([1,5] hydrogen shift)
2. C=[NH+]C(=O)C=[B-](O)O; activation energy 61.9 kcal/mol, ΔE = 21.5 kcal/mol  ([1,3] hydrogen shift)
3. C/N=C1/OC1B(O)O; activation energy 79.8 kcal/mol, ΔE = 35.0 kcal/mol